Computed activation energies (gas phase, electronic energies; relative to separate molecules; closed-shell steps only; from a machine-learned potential)

**CN(N)CC(C)(Cl)N(C)CF**

| product | barrier (kcal/mol) | kind |
|---|---|---|
| C/C(=C\N(C)[NH3+])N(C)CF.[Cl-] | 58.6 ± 0.8 | loss of chloride |
| CN(CF)C(C)(C)Cl.CN=N | 113.6 ± 0.8 |  |

**C/C=C/CNS.C[C-]1[S+]2OC12O**

| product | barrier (kcal/mol) | kind |
|---|---|---|
| C[C@H](CCNS)[C@]1(C)SOC1=O | 19.2 ± 0.8 |  |
| C/C=C/CNS.CC1SOC1=O | 43.1 ± 0.9 |  |

**CC(C)N(C)C(O)F**

| product | barrier (kcal/mol) | kind |
|---|---|---|
| CC(C)N(C)C=O.F | 17.8 ± 0.6 | loss of hydrogen fluoride |
| CNC(C)C.O=CF | 33.6 ± 0.6 |  |
| C=CC.CNC(O)F | 76.3 ± 0.6 | loss of propene |
| CC(C)/N=C/O.CF | 91.1 ± 0.6 | loss of fluoromethane |
| CC(C)/N=C\F.CO | 96.7 ± 0.6 | loss of methanol |

**CC(=O)NC1CCCC1=O**

| product | barrier (kcal/mol) | kind |
|---|---|---|
| C/C(O)=N\C1CCCC1=O | 49.7 ± 0.7 | [1,3] hydrogen shift |
| CC1=N[C@H]2CCC[C@]2(O)O1 | 57.1 ± 0.7 |  |
| C=C=O.NC1CCCC1=O | 75.5 ± 0.7 | loss of ketene |
| C=CCC(=O)CNC(C)=O | 77.8 ± 2.1 |  |
| CC(=O)N/C=C/CCC=O | 87.7 ± 0.7 |  |
| C.O=C=NC1CCCC1=O | 88.4 ± 0.7 | loss of methane |
| CC(=O)NCCCC=C=O | 89.2 ± 0.7 |  |
| C=CC(NC(C)=O)C(=C)O | 94.5 ± 2.1 |  |
| CCCC(=O)/C=N\C(C)=O | 100.0 ± 0.7 |  |